Addition, calculated barrier (gas phase, electronic energies; relative to separate molecules; closed-shell steps only; from a machine-learned potential, ±0.8 kcal/mol)

barrier in kcal/mol
FC1=C(F)C1.FC1=CCN=N1>>Fc1ccnn1[C@]1(F)C[C@H]1F  23.2
CC1=COSC1.O=C=C1N=CC1=O>>CC1=CSOC1O/C=C1/N=CC1=O  23.6
ClC1=[S+][BH2-]1.FC1CC=C1Cl>>FC1=C(Cl)C([S+]2[BH2-]C2Cl)C1  24.9
CN(CF)PN.O=C=C1COO1>>CN(CF)PNC(=O)C1COO1  27.5
CC(=N)Cl.N[Si@@H]1[C@H]2C[C@H]21>>C[C@H](Cl)N[Si@@]1(N)[C@H]2C[C@H]21  29.7
NC(=S)CF.NC1(F)CN1>>N[C@@](S)(CF)N1C[C@]1(N)F  30.6
C/N=c1\[nH]onc1C.C=C1CC1=S>>C=N[C@]1([C@]2(C)CC2=S)NON=C1C  30.8
C1=C2CC2PN1.O=CC1C=N1>>O=C[C@]1([C@@H]2NP[C@H]3C[C@H]32)C=N1  32.0
CC#CPC.FC1=CN=NC1>>CC#CP(C)N1CC(F)C=N1  35.2
C/C=C1\NS1.CC1=CSSC1>>C=CC1(C2(C)CSSC2)NS1  35.9
C=C(F)C1=NN1.C=C1CC12CO2>>C[C@](F)(CC1=C[C@]12CO2)C1=NN1  41.0
CC1=NOSC1.CNC(C)CBr>>C[C@H](CBr)N(C)[C@@]1(C)CSON1  47.8
C/C(=C\S)CS.CC#CC(O)F>>CC#CC(F)OC(C)(CS)CS  53.0
C=C(N)OC=N.CCOSC#N>>C=C(NC(=N)SOCC)OC=N  55.2
C=C1CCCN1.FNC1C=C1>>FN[C@H]1C=C1C[C@@H]1CCCN1  88.2